Reactions found by calculation (gas phase, electronic energies; reactants and products apart; closed-shell steps only; machine-learned potential, ±0.6 kcal/mol)

reactant: C1OOC[C:2]1=[O:1].C[N:3]1[N:4]=C(Cl)[O:5]1
product: C[N:3]1[O:1][C:2]2(COOC2)[N:4]1C(Cl)=[O:5]
bonds: broken N3–O5; formed O1–N3, C2–N4
barrier: 32.4 kcal/mol
reaction energy: -22.3 kcal/mol

reactant: CN1N=C(Cl)O1.O=C1C[O:3][O:2][CH2:1]1
product: CN1N=C(Cl)O1.O=C1C[O:3][CH:1]1[OH:2]
bonds: broken C1–H4, O2–O3; formed C1–O3, O2–H4
barrier: 42.0 kcal/mol
reaction energy: -42.5 kcal/mol

* * *

reactant: CC(S)C[O:1][N:2](C)[CH3:3]
product: CC(S)C[OH:1].C[N:2]=[CH2:3]
bonds: broken O1–N2, C3–H4; formed O1–H4
barrier: 59.9 kcal/mol
reaction energy: -17.4 kcal/mol

reactant: CN(C)OC[CH:2]([CH3:1])[SH:3]
product: CN(C)OC[CH:2]=[CH2:1].[SH2:3]
bonds: broken C1–H4, C2–S3; formed S3–H4
barrier: 70.7 kcal/mol
reaction energy: 23.9 kcal/mol

reactant: CN(C)O[CH2:3][CH:1](C)[SH:2]
product: CN(C)O/[CH:3]=[CH:1]/C.[SH2:2]
bonds: broken C1–S2, C3–H4; formed S2–H4
barrier: 73.1 kcal/mol
reaction energy: 19.1 kcal/mol

reactant: CN(C)O[CH2:3][CH:1](C)[SH:2]
product: CN(C)O[CH:3]([CH2:1]C)[SH:2]
bonds: broken C1–S2, C3–H4; formed C1–H4, S2–C3
barrier: 88.9 kcal/mol
reaction energy: -2.5 kcal/mol